Calculated reactions, lowest barriers found (electronic energies, gas phase; relative to separate molecules; products apart, ions in contact; closed-shell steps only; machine-learned potential)

{"reactant": "BC#CC(C)S.C=N/N=C/CO", "reactions_ev": [{"product": "BC(=C=C(C)S)CN/N=C/CO", "barrier": 1.25, "reaction_energy": -0.69, "error": 0.04, "type": "addition"}]}

* * *

{"reactant": "Cl[C@H](Br)[C@H]1CO1.N#CN=N", "reactions_ev": [{"product": "N#C[N-][NH+]1COC1C(Cl)Br", "barrier": 2.37, "reaction_energy": -0.17, "error": 0.03}, {"product": "ClCC1CO1.N#C[N+]#N.[Br-]", "barrier": 3.15, "reaction_energy": 1.4, "error": 0.09, "type": "loss of bromide"}]}

* * *

{"reactant": "C/C=N\\C(C)=N\\OCC", "reactions_ev": [{"product": "C=C/N=C(/C)NOCC", "barrier": 1.42, "reaction_energy": 0.39, "error": 0.03, "type": "[1,5] hydrogen shift"}, {"product": "C/C=N\\C(C)N=O.C=C", "barrier": 2.87, "reaction_energy": 1.76, "error": 0.03, "type": "loss of ethylene"}]}

* * *

{"reactant": "CC/C(C#N)=C(\\C)SC", "reactions_ev": [{"product": "CCC(=C=NC)C(C)=S", "barrier": 3.19, "reaction_energy": 0.88, "error": 0.03, "type": "[1,5] shift of a group"}, {"product": "C=C.CSC(C)=C=C=N", "barrier": 3.26, "reaction_energy": 2.61, "error": 0.03, "type": "loss of ethylene"}, {"product": "C/C=C(/C#N)CC.C=S", "barrier": 3.29, "reaction_energy": 1.2, "error": 0.09}, {"product": "C=C(SC)C(=C=N)CC", "barrier": 3.95, "reaction_energy": 1.12, "error": 0.03, "type": "[1,5] hydrogen shift"}]}

* * *

{"reactant": "ClCS[SiH2]Cl.N=C=NCCF", "reactions_ev": [{"product": "N=CN(CCF)[SiH](Cl)SCCl", "barrier": 1.19, "reaction_energy": -1.94, "error": 0.03, "type": "addition"}, {"product": "F.N=C=NCC[SiH](Cl)SCCl", "barrier": 3.51, "reaction_energy": -0.94, "error": 0.04}, {"product": "F.N=C=NCCC(Cl)S[SiH2]Cl", "barrier": 3.9, "reaction_energy": -0.59, "error": 0.03}]}

* * *

{"reactant": "CS/C=C1/CCCC[SiH2]1", "reactions_ev": [{"product": "C=CC[SiH2]C(=C)CSC", "barrier": 2.82, "reaction_energy": 0.83, "error": 0.03}, {"product": "C.S=CC1=[SiH]CCCC1", "barrier": 3.14, "reaction_energy": 1.17, "error": 0.03, "type": "loss of methane"}, {"product": "C=[S+][CH-]C1CCCC[SiH2]1", "barrier": 3.47, "reaction_energy": 1.57, "error": 0.09, "type": "[1,4] hydrogen shift"}]}